Isomers by computed energy, kJ/mol (electronic energies, gas phase; best shapes found; machine-learned potential)

CCC(C)/C(Cl)=C(\O)C=O < CC[C@H](C)[C@@H](Cl)C(=O)C=O < C[C@H]1[C@@H](C)[C@@]1(Cl)/C(O)=C/O < CC[C@H](C)[C@@]1(Cl)C(=O)[C@H]1O
0, 10 ± 3, 94 ± 3, 147 ± 3

---

C[C@]1(O)C[C@H](NN)C(=N)[C@H]1F < CC(=O)[C@H](F)C(=N)[C@H](C)NN < C[C@](O)(C/C=N/N)[C@H](F)C=N < C[C@]1(O)C[C@H]([N-]N)C(=[NH2+])[C@H]1F
0, 24 ± 3, 35 ± 3, 184 ± 9

---

CCC(=N)CCO < C=CC(N)(O)CC < CC/C(N)=C/CO < CC[C@H](N)[C@H]1CO1
0, 16 ± 2, 18 ± 2, 88 ± 2

---

CC(C)=C1[C@H](O)OC[C@]1(C)O < CC(=O)COC(O)C=C(C)C < CC(C)=C(C=O)C(C)(O)CO
0, 35 ± 2, 43 ± 2